Calculated reactions, lowest barriers found (gas phase, electronic energies; products apart)

FSC#CSC1=CN(Cl)N1
- N=C(/C=N/Cl)SC#CSF: barrier 12.6 ± 0.7 kcal/mol, ΔE = -48.7 ± 0.7 kcal/mol
- Cl.FSC#CSC1=CN=N1: barrier 24.0 ± 0.7 kcal/mol, ΔE = 19.9 ± 0.7 kcal/mol
- FC1C(SC#C[S-])=[NH+]N1Cl: barrier 50.3 ± 2.1 kcal/mol, ΔE = -7.6 ± 0.7 kcal/mol


C=CC1=NCSCS1
- C=CC(=S)N=C.C=S: barrier 42.7 ± 0.6 kcal/mol, ΔE = 42.4 ± 0.6 kcal/mol
- C1=C2SCSCN2C1: barrier 50.8 ± 0.6 kcal/mol, ΔE = 22.8 ± 0.6 kcal/mol
- C=CC(N=C)SC=S: barrier 67.9 ± 0.6 kcal/mol, ΔE = 23.8 ± 0.6 kcal/mol
- C/C=C1\N=CSCS1: barrier 70.3 ± 0.6 kcal/mol, ΔE = -4.1 ± 0.6 kcal/mol
- C=C=C1NCSCS1: barrier 72.0 ± 0.6 kcal/mol, ΔE = 26.2 ± 0.6 kcal/mol
- C=N/C(=C/C)SC=S: barrier 76.1 ± 2.1 kcal/mol, ΔE = 14.9 ± 0.6 kcal/mol


N=C1NCCO1
- NC1=NCCO1: barrier 53.1 ± 0.4 kcal/mol, ΔE = -2.4 ± 0.4 kcal/mol
- N#CNCCO: barrier 74.7 ± 0.4 kcal/mol, ΔE = 13.1 ± 0.4 kcal/mol
- N=C=NCCO: barrier 79.6 ± 0.4 kcal/mol, ΔE = 17.4 ± 0.4 kcal/mol
- N#COCCN: barrier 79.7 ± 0.4 kcal/mol, ΔE = 23.3 ± 0.4 kcal/mol
- C/C=[NH+]\C(=N)[O-]: barrier 80.8 ± 0.4 kcal/mol, ΔE = 17.9 ± 0.5 kcal/mol
- N=C1[NH2+]C[CH-]O1: barrier 84.0 ± 0.4 kcal/mol, ΔE = 78.2 ± 0.4 kcal/mol
- C=CNC(N)=O: barrier 88.2 ± 0.5 kcal/mol, ΔE = -11.5 ± 0.4 kcal/mol
- C=NC(=N)OC: barrier 116.2 ± 0.5 kcal/mol, ΔE = 20.4 ± 0.4 kcal/mol